Calculated reactions, lowest barriers found (electronic energies, gas phase; reactants and products apart; ±0.6 kcal/mol)

# Br.COCOCC=O
* COCOCC(O)Br, activation energy 23.4 kcal/mol, reaction energy -12.7 kcal/mol
* COCO.O=CCBr, activation energy 54.6 kcal/mol, reaction energy -4.9 kcal/mol
* CBr.O=CCOCO, activation energy 55.0 kcal/mol, reaction energy -7.2 kcal/mol
* COCOC.O=CBr, activation energy 55.9 kcal/mol, reaction energy -0.1 kcal/mol

# Br.COCOCNC(C)=O
* CC(=O)NCOCBr.CO, activation energy 28.9 kcal/mol, reaction energy -1.5 kcal/mol

# COCOCS(C)(=O)=O.Cl
* CO.CS(=O)(=O)COCCl, activation energy 44.6 kcal/mol, reaction energy +6.8 kcal/mol
* CCl.COCOCS(=O)O, activation energy 71.6 kcal/mol, reaction energy +15.4 kcal/mol